Calculated start, saddle point and product (gas phase, no zero-point energy; ±0.016 eV)

C=CCC=C=O.C=C[O-] → C=CCC#C[O-].C=CO (hydrogen transfer between molecules)

18
reactant, positions in Å
C -0.429 1.098 0.654
C -0.399 2.384 0.868
O -0.379 3.542 1.070
C -0.192 0.078 1.745
C 0.967 -0.806 1.397
C 2.009 -1.012 2.205
H -0.587 0.690 -0.351
H -0.030 0.558 2.712
H -1.088 -0.544 1.819
H 0.894 -1.269 0.418
H 2.073 -0.532 3.174
H 2.825 -1.661 1.918
C -0.698 0.059 -3.333
C -1.134 -0.846 -2.401
O -0.666 -1.080 -1.232
H -1.215 0.144 -4.281
H 0.166 0.686 -3.146
H -2.018 -1.441 -2.716

18
transition state, 0.20 eV above the reactant
C -0.331 0.732 0.624
C -0.148 1.993 0.476
O -0.040 3.156 0.228
C 0.053 -0.152 1.779
C 1.184 -1.067 1.412
C 2.304 -1.219 2.122
H -0.881 0.041 -0.385
H 0.326 0.414 2.673
H -0.808 -0.775 2.045
H 1.049 -1.616 0.485
H 2.463 -0.661 3.037
H 3.092 -1.886 1.803
C -1.149 0.800 -2.916
C -1.547 -0.375 -2.378
O -1.387 -0.816 -1.154
H -1.378 1.002 -3.952
H -0.618 1.548 -2.344
H -2.081 -1.070 -3.037

18
product, 0.06 eV relative to the reactant
C -0.255 0.683 0.749
C -0.021 1.845 0.307
O 0.082 2.916 -0.251
C 0.159 -0.215 1.860
C 1.313 -1.094 1.471
C 2.455 -1.208 2.154
H -1.144 -0.177 -0.568
H 0.432 0.334 2.767
H -0.674 -0.873 2.138
H 1.183 -1.649 0.548
H 2.619 -0.643 3.062
H 3.258 -1.847 1.812
C -1.341 0.978 -2.807
C -1.738 -0.240 -2.419
O -1.622 -0.802 -1.207
H -1.518 1.268 -3.832
H -0.857 1.679 -2.139
H -2.224 -0.906 -3.125

Bond lengths, start to saddle to product (Å; atoms in order): C1–H7 1.10, 1.34, 1.81; H7–O15 1.98, 1.26, 1.01